[4+2] cycloaddition: 12 computed examples (gas phase, electronic energies; relative to separate molecules; ±3 kJ/mol)

(barrier, reaction energy; kJ/mol)
C/C=C/C=C=S.ClCC1C=C1Br | C[C@@H]1C=CC(=S)[C@]2(Br)[C@H]1[C@H]2CCl | 61 | -327
C=NC(=S)Cl.N=C=NC=O | N=C1SC(Cl)=NCN1C=O | 39 | -155
C=C/C=C(/N)Cl.NC1=CON1 | N[C@@]12CC=C[C@@](N)(Cl)[C@@H]1ON2 | 112 | -216
C=C=C/C=C/N.C=NC1C=NC1 | C=C1C=C[C@@H](N)CN1[C@@H]1C=NC1 | 71 | -216
C=C1C2=CC12.CSC(=O)CS | CS[C@@]1(CS)OCC2=C3[C@@H]2[C@H]31 | 139 | +56
CC1=C(F)P1O.O=C1C(=O)C1Cl | C[C@@]12OC3=C(O[C@]1(F)P2O)[C@@H]3Cl | 143 | -8
C=C1C2=CC12.CSC(=O)CS | CS[C@@]1(CS)CC2=C3[C@H]2[C@@H]3O1 | 111 | +63
CC(=N)C#CF.O=C1CC=C1Cl | CC1=C=C(F)OC2(CC=C2Cl)N1 | 123 | -66
C1=CN=CC1.C=C=NC(C)N | C[C@@H](N)/N=C1\C[C@H]2C=N[C@@H]1C2 | 104 | -153
C=C/C=C(/N)Cl.NC1=CON1 | N[C@@]1(Cl)C=CC[C@H]2ON[C@]21N | 96 | -227
C=C/C(C)=C/N.C=C1N=CC(Cl)=N1 | CC1=CCC[C@@]2(N=CC(Cl)=N2)[C@@H]1N | 7 | -161
C=NC(=S)Cl.N=C=NC=O | N=C=NC1CN=C(Cl)SO1 | 126 | -49